Calculated reactions, lowest barriers found (gas phase, no zero-point energy; reactants and products apart; closed-shell steps only; from a machine-learned potential)

reaction, barrier, reaction energy (kcal/mol)
C=CB(N)CC.CN(CS)SN -> C=CB(N)NSN(C)CS.CC | 47.4 ± 0.8 | -21.4 ± 0.8
C=CB(N)CC.CN(CS)SN -> CCB(N)CCNSN(C)CS | 67.8 ± 0.8 | -16.0 ± 0.8
C/C=C(\O)NC.C=C1CCC1=S -> C/C=C(\O)[NH+](C)CC1=C([S-])CC1 | 12.6 ± 0.8 | -1.8 ± 0.8
C/C=C(\O)NC.C=C1CCC1=S -> C=C(CC)C(=S)O/C(=C\C)NC | 70.5 ± 0.8 | -28.2 ± 0.8
CC(F)C(C)(C)S -> C=CC(C)(C)S.F | 62.8 ± 0.5 | 16.7 ± 0.5
CC(F)C(C)(C)S -> C=C(C)C(C)F.S | 69.0 ± 0.5 | 22.1 ± 0.5
CC(F)C(C)(C)S -> CC(C)=C(C)F.S | 69.2 ± 0.6 | 19.8 ± 0.5
CC(F)C(C)(C)S -> CC(C)=S.CCF | 87.5 ± 2.1 | 22.1 ± 0.5
CC(F)C(C)(C)S -> C[C@H](F)[C@H](C)CS | 91.4 ± 0.5 | 3.0 ± 0.5
CC(F)C(C)(C)S -> CC(C)(C)C(F)S | 93.7 ± 0.5 | 2.3 ± 0.5